[1,2] hydrogen shift, calculated (electronic energies, gas phase; closed-shell steps only; from a machine-learned potential, ±0.7 kcal/mol)

reaction energy in kcal/mol
CC1[BH-](Cl)C=[O+]C1(C)O | C[C@H]1B(Cl)CO[C@]1(C)O | -23.3
CCC1=CC=[PH]=C1CC | CCC1=CCP=C1CC | -3.3
O=CC1=C(C(=O)F)NN1 | O=C(F)C1N=[NH+]/C1=C/[O-] | +17.5
CC/N=C(C=O)/C=N/C#N | C/C=[NH+]/C(=C\[O-])/C=N/C#N | -11.6
CCC1=CCCNN1 | CCC1=CCC[NH2+][N-]1 | +26.2
COP(=O)(OC)O/C=C\SC | COP(=O)(OC)OCC#SC | +42.0